Isomers by computed energy, kJ/mol (electronic energies, gas phase; best shapes found; from a machine-learned potential)

isomer,energy
NC1=NC(=O)O[SiH2]1,0
NC1=NC(=O)[SiH2]O1,22 ± 2
N#CO[SiH2]C(N)=O,80 ± 2
NC1(N=C=O)O[SiH2]1,187 ± 2

isomer,energy
CP(C)CC(=O)Cc1cccs1,0
CP(C)CC1=C[C@@H]2SC=C[C@@H]2O1,74 ± 4
CP(C)[C@@H]1C(=O)C[C@]12C=CCS2,90 ± 4
CP(C)CC(=O)CC=C=CC=S,194 ± 4
CP(C)CC(=O)C=C=C/C=C\S,194 ± 4

isomer,energy
CP(C)CC(=O)CN,0
C=C(CN)OP(C)C,20 ± 2
CP(C)C/C(O)=C\N,49 ± 2
CP(C)CC1(O)CN1,97 ± 2

isomer,energy
C=C/C(C=C=N)=[N+](/C)[O-],0
CC1=C(N(C)O)C1C#N,35 ± 3
C=C=C(C=C=N)N(C)O,82 ± 3

isomer,energy
C/C=C1\CC=NN1C=O,0
C/C=C1\C=CN2C(O)N12,147 ± 3
CC#CC/C=N\N=C\O,166 ± 3

isomer,energy
C/C=C/CC([SiH3])/C(N)=N/O,0
C/C=C/C/C([SiH3])=C(\N)NO,63 ± 3
C/C=C/C/C([SiH3])=C(\[NH-])[NH2+]O,183 ± 3

isomer,energy
C=C(/C(O)=C/C)C(C)C,0
CC(C)C1=C(O)C(C)C1,23 ± 2
C/C=C(\O)[C@@]1(C)C[C@@H]1C,30 ± 2
CC(C)[C@@]12C[C@]1(O)[C@@H]2C,143 ± 2

isomer,energy
O=C(F)CC(=O)S,0
O=C(F)CC(O)=S,8 ± 2
O=C1CC(O)(F)S1,43 ± 2

isomer,energy
C=C1[C@@H]([C@H](N=O)C(C)=O)[C@H]1C,0
CC(=O)/C=N\OCC1=CC1C,36 ± 3
CC([O-])=C=[NH+]OCC1=CC1C,180 ± 3

isomer,energy
CC1(F)CC(=O)CC(F)(F)C1,0
CC1(CF)CC(=O)CC1(F)F,34 ± 3
C=C(C)CC(=O)CC(F)(F)F,70 ± 3
CC1=CC(CC(F)(F)F)OC1,78 ± 3
C=C1COC(CC(F)(F)F)C1,91 ± 3
C=C(C)/C=C(\O)CC(F)(F)F,92 ± 3
C=C(C)C/C(O)=C\C(F)(F)F,113 ± 3